Isomers by computed energy, kJ/mol (gas phase, electronic energies; best shapes found; ±1.5 kJ/mol)

CCOC(=O)C(C)(C)C  0
CCOC(=O)CC(C)C  3
CCOC1(O)CC1(C)C  154